Retro-[4+2] cycloaddition: 12 computed examples (electronic energies, gas phase; products apart; closed-shell steps only)

barrier, reaction energy in eV
O=C1C=C=NCO1 → C=O.N#CC=C=O: 0.39 ± 0.02, -0.50 ± 0.02
CN[C@@]1(C)COC(Br)=C[C@H]1C → C/C=C/C(=O)Br.C=C(C)NC: 2.05 ± 0.03, 0.36 ± 0.03
COC1=C(O)SCCO1 → C=C.COC(=O)C(O)=S: 1.33 ± 0.03, -0.21 ± 0.03
CC1C=COCN1 → C/C=C\C=O.C=N: 1.71 ± 0.02, 1.09 ± 0.02
CCCC1=CNOCO1 → C=O.CCCC(=O)C=N: 0.75 ± 0.03, -0.89 ± 0.03
O=C1C=C=NCO1 → C#CN=C.O=C=O: 1.19 ± 0.02, -0.81 ± 0.02
BrCCN1C=CSCO1 → C=O.S=C/C=N/CCBr: 0.61 ± 0.03, -0.32 ± 0.03
C[C@@H]1CO[C@H]2C=C12 → C=O.CC=C1C=C1: 1.40 ± 0.01, 0.84 ± 0.01
C1=CCCCC=1 → C#CC=C.C=C: 2.03 ± 0.01, 0.79 ± 0.01
NC12C=C(CCC1)ON2 → C=C.C=C1C=C(N)NO1: 1.36 ± 0.03, -0.25 ± 0.03
NC1=NC(=O)CCC1 → C=C.C=C(N)N=C=O: 2.86 ± 0.03, 1.96 ± 0.02
C=CC1=CCCNC1(C)Cl → C=CC(C=C)=C(C)Cl.C=N: 3.25 ± 0.03, 1.87 ± 0.03